Lowest calculated barriers found (electronic energies, gas phase; reactants and products apart; closed-shell steps only; from a machine-learned potential)

CC#CN(Br)C(=O)O
* CC=C=NBr.O=C=O, ΔE -96 ± 2 kJ/mol; barrier 146 ± 2 kJ/mol  (loss of carbon dioxide)

N/C=C1/CCCO1
* NC1CCCC1=O, ΔE -73 ± 2 kJ/mol; barrier 213 ± 9 kJ/mol  ([1,3] shift of a group)
* NC=C=CCCO, ΔE +116 ± 2 kJ/mol; barrier 390 ± 2 kJ/mol

CCN(CCl)C(=O)O
* C=[N+](CC)C([O-])(O)Cl, ΔE +167 ± 2 kJ/mol; barrier 181 ± 2 kJ/mol  ([1,3] shift of a group)
* CCNCCl.O=C=O, ΔE +7 ± 2 kJ/mol; barrier 187 ± 2 kJ/mol  (loss of carbon dioxide)
* C=C.OC(O)=NCCl, ΔE +172 ± 2 kJ/mol; barrier 319 ± 2 kJ/mol  (loss of ethylene)
* C=C.O=C(O)NCCl, ΔE +91 ± 2 kJ/mol; barrier 363 ± 2 kJ/mol  (loss of ethylene)
* C=NC(=O)O.CCCl, ΔE +118 ± 2 kJ/mol; barrier 370 ± 2 kJ/mol

Br[C@]12C[C@H]1CN2.CNSC=C=O
* CNSCC(=O)N1C[C@@H]2C[C@@]21Br, ΔE -147 ± 4 kJ/mol; barrier 145 ± 4 kJ/mol  (addition)
* CNS[C@@H]1CN[C@@]2(Br)C[C@H]2C1=O, ΔE -228 ± 4 kJ/mol; barrier 218 ± 4 kJ/mol

N#Cc1ccc(N(C(=O)O)c2ccc(F)cc2)cc1
* N#CC1=CC/C(=N/c2ccc(F)cc2)C=C1.O=C=O, ΔE +100 ± 6 kJ/mol; barrier 197 ± 6 kJ/mol  (loss of carbon dioxide)

CC1(C)CC(N)CO1
* C=C(C)CC(N)CO, ΔE +45 ± 2 kJ/mol; barrier 271 ± 2 kJ/mol
* CC1(C)C=CCO1.N, ΔE +63 ± 2 kJ/mol; barrier 304 ± 2 kJ/mol  (loss of ammonia)
* CC1(C)CC=CO1.N, ΔE +46 ± 2 kJ/mol; barrier 318 ± 2 kJ/mol  (loss of ammonia)
* CC(C)(C)O/C=C\N, ΔE +53 ± 2 kJ/mol; barrier 363 ± 9 kJ/mol
* CC(C)CC(N)C=O, ΔE +14 ± 2 kJ/mol; barrier 369 ± 9 kJ/mol
* CC(C)(C)OCC=N, ΔE +57 ± 2 kJ/mol; barrier 410 ± 2 kJ/mol
* COC(C)(C)CC=N, ΔE +66 ± 2 kJ/mol; barrier 427 ± 2 kJ/mol

C[C@]12C[C@H]1C[Si@@]2(C)O
* C[C@@H]1C[C@H]1C[Si](C)=O, ΔE +83 ± 2 kJ/mol; barrier 211 ± 2 kJ/mol
* C[C@@H]1C[C@]1(C)[Si](C)=O, ΔE +68 ± 2 kJ/mol; barrier 233 ± 2 kJ/mol
* C=C1[C@@H](C)C[Si@@]1(C)O, ΔE -6 ± 2 kJ/mol; barrier 326 ± 9 kJ/mol

CCNC(F)NC
* CC/N=C/NC.F, ΔE +35 ± 2 kJ/mol; barrier 108 ± 2 kJ/mol  (loss of hydrogen fluoride)
* CCN/C=N/C.F, ΔE +28 ± 2 kJ/mol; barrier 109 ± 2 kJ/mol  (loss of hydrogen fluoride)
* C=C.CNC(N)F, ΔE +81 ± 2 kJ/mol; barrier 323 ± 2 kJ/mol  (loss of ethylene)
* CCF.CNC=N, ΔE +51 ± 2 kJ/mol; barrier 357 ± 2 kJ/mol

CS(=O)(=O)NC(=O)O
* CS(=N)(=O)O.O=C=O, ΔE +81 ± 2 kJ/mol; barrier 108 ± 2 kJ/mol  (loss of carbon dioxide)
* CS(=O)(O)=NC(=O)O, ΔE +96 ± 2 kJ/mol; barrier 183 ± 2 kJ/mol  ([1,3] hydrogen shift)
* CS(N)(=O)=O.O=C=O, ΔE -22 ± 2 kJ/mol; barrier 194 ± 2 kJ/mol  (loss of carbon dioxide)
* CS(=O)(=O)N=C(O)O, ΔE +27 ± 2 kJ/mol; barrier 206 ± 2 kJ/mol  ([1,3] hydrogen shift)
* CS(=O)(=O)N=C=O.O, ΔE +89 ± 2 kJ/mol; barrier 236 ± 2 kJ/mol  (loss of water)
* CS(=N)(=O)OC(=O)O, ΔE +122 ± 2 kJ/mol; barrier 237 ± 2 kJ/mol  ([1,3] shift of a group)
* C=S(=O)(O)NC(=O)O, ΔE +187 ± 2 kJ/mol; barrier 284 ± 2 kJ/mol  ([1,3] hydrogen shift)

C/C=C/C(O)C(C)(C)N
* CC(C)=N.CC/C=C/O, ΔE +76 ± 3 kJ/mol; barrier 229 ± 3 kJ/mol
* C/C=C/[C-](O)C(C)(C)[NH3+], ΔE +266 ± 3 kJ/mol; barrier 290 ± 3 kJ/mol  ([1,3] hydrogen shift)
* CC[C@H]1NC(C)(C)[C@@H]1O, ΔE +32 ± 3 kJ/mol; barrier 311 ± 9 kJ/mol
* CC=C=CC(C)(C)N.O, ΔE +107 ± 3 kJ/mol; barrier 351 ± 3 kJ/mol  (loss of water)
* CC[C@H]1C[C@@](C)(N)[C@H]1O, ΔE +12 ± 3 kJ/mol; barrier 439 ± 3 kJ/mol
* C[C@H]1C[C@H](O)[C@](C)(N)C1, ΔE -51 ± 3 kJ/mol; barrier 451 ± 3 kJ/mol

CCN(C(=O)O)N(C)C
* CCNN(C)C.O=C=O, ΔE +23 ± 3 kJ/mol; barrier 174 ± 3 kJ/mol  (loss of carbon dioxide)
* C=NC.CCN=C(O)O, ΔE +59 ± 3 kJ/mol; barrier 240 ± 3 kJ/mol
* C/C=N\C(=O)O.CNC, ΔE +19 ± 3 kJ/mol; barrier 290 ± 9 kJ/mol  (loss of dimethylamine)
* C=C.CN(C)NC(=O)O, ΔE +93 ± 3 kJ/mol; barrier 368 ± 3 kJ/mol  (loss of ethylene)

C[C@@H]1C[C@H]2N=CS[C@H]2C1
* CC1CC/C(=N\C=S)C1, ΔE +68 ± 3 kJ/mol; barrier 289 ± 3 kJ/mol
* CC1CC=C(NC=S)C1, ΔE +42 ± 3 kJ/mol; barrier 362 ± 3 kJ/mol